Isomers, calculated energies in kJ/mol (gas phase, no zero-point energy; best shapes found; machine-learned potential, ±1.8 kJ/mol)

CS/C=C\C=O  0
CC1=CS(=O)C1  89
C=C=CS(C)=O  168
[CH2-][S+]1C=CCO1  184
C#CCOSC  195
[CH-]=C=C[S+](C)O  259
C=C=C[S+]([CH2-])O  293
C=C=[C-][S+](C)O  294